Isomers, calculated energies in eV (gas phase, electronic energies; best shapes found; machine-learned potential)

| isomer | energy |
|---|---|
| C=C(C#CCO)C(=O)F | 0.00 |
| C=C(/C=C1\CO1)C(=O)F | 0.09 ± 0.03 |
| C=C=C=C(CO)C(=O)F | 0.22 ± 0.03 |
| CC(=C=C1CO1)C(=O)F | 0.81 ± 0.03 |
| O=C(F)C1C#CCOC1 | 1.30 ± 0.03 |
| OCC1=C2CC2=C(F)O1 | 2.31 ± 0.03 |

| isomer | energy |
|---|---|
| C=C1C[C@@H]2[C@H]3[C@@H]2[C@@]13[C@H]1CO1 | 0.00 |
| C#CC[C@H]1[C@H]2[C@H](C(C)=O)[C@@H]12 | 0.16 ± 0.02 |
| C#CC[C@H]1[C@H]2[C@H](CC=O)[C@@H]12 | 0.51 ± 0.02 |
| C#CC[C@@H]1[C@H]2[C@@H]1[C@@H]2[C@H]1CO1 | 1.41 ± 0.02 |

| isomer | energy |
|---|---|
| C[SiH2][C@H](O)[Si@@](C)(O)Cl | 0.00 |
| C[Si@H](O)[C@@H](O)[Si@H](C)Cl | 0.15 ± 0.02 |
| C[SiH2]C(O)(O)[SiH](C)Cl | 1.91 ± 0.02 |

| isomer | energy |
|---|---|
| O=COCC(=C=S)C=O | 0.00 |
| O=COC1=C(C=O)CS1 | 0.07 ± 0.03 |
| C=C(C=O)C(=S)OC=O | 0.07 ± 0.03 |
| S=C1OC2OC=C1CO2 | 2.50 ± 0.03 |

| isomer | energy |
|---|---|
| N=C[C@H]1C[C@@H]1C(F)F | 0.00 |
| N/C=C1\CC1C(F)F | 0.56 ± 0.02 |
| N[C@@H]1[C@H]2[C@H](C(F)F)[C@@H]12 | 1.09 ± 0.02 |
| N[C][C@H]1C[C@@H]1C(F)F | 1.39 ± 0.02 |
| [NH3+][C@H]1[C-]2[C@@H]1[C@@H]2C(F)F | 3.79 ± 0.02 |

| isomer | energy |
|---|---|
| CC(=O)N/C=C1\CC1C(F)(F)F | 0.00 |
| CC(=O)N[C@H]1[C@H]2[C@@H]1[C@@H]2C(F)(F)F | 0.55 ± 0.04 |
| C/C(O)=N\[C@H]1[C@H]2[C@@H]1[C@@H]2C(F)(F)F | 0.97 ± 0.04 |
| C=C(O)N[C@H]1[C@H]2[C@@H]1[C@@H]2C(F)(F)F | 1.62 ± 0.04 |

| isomer | energy |
|---|---|
| C=NCC#C/C=C/CN | 0.00 |
| C=NCC#CC/C=N/C | 0.04 ± 0.03 |
| C=NCC#CCC1CN1 | 0.47 ± 0.03 |

| isomer | energy |
|---|---|
| C=C/C=C/C=C | 0.00 |
| C=C[C@@H]1[C@@H]2C[C@H]12 | 1.40 ± 0.01 |
| C1=C[C@H]2C[C@@H]2C1 | 2.55 ± 0.01 |

| isomer | energy |
|---|---|
| O=C/C(Cl)=C1\C=C(Cl)C1=O | 0.00 |
| O=C=C(Cl)[C@]12C[C@@]1(Cl)C2=O | 1.30 ± 0.03 |
| O=C=C(Cl)C1=CC(Cl)=C1O | 2.31 ± 0.03 |

| isomer | energy |
|---|---|
| C=C(C)CCOBS | 0.00 |
| CC1(BS)CCOC1 | 1.00 ± 0.02 |
| C=CC(C)(BS)CO | 1.40 ± 0.02 |